Computed reactions and their energies (gas phase, electronic energies; products apart; from a machine-learned potential, ±2 kJ/mol)

# C1=CC2(C=NC1)CC2

| product | reaction energy (kJ/mol) | kind |
|---|---|---|
| CCc1cccnc1 | -160 |  |
| C=CC1C=CCN=C1 | -5 |  |
| C#N.C=CC=C1CC1 | 153 | retro-[4+2] cycloaddition |
| CCC1=C=NCC=C1 | 148 |  |